Computed reactions, easiest found (gas phase, no zero-point energy; products apart; closed-shell steps only; machine-learned potential)

{
 "reactant": "C=C(O)OC(F)ONCC",
 "reactions_kj_mol": [
  {
   "product": "C=C=O.CCNOC(O)F",
   "barrier": 205,
   "reaction_energy": 41,
   "error": 3,
   "type": "loss of ketene"
  },
  {
   "product": "CCNCC(=O)O.O=CF",
   "barrier": 248,
   "reaction_energy": -222,
   "error": 9
  },
  {
   "product": "C=C(O)OC(O)F.CC=N",
   "barrier": 253,
   "reaction_energy": -94,
   "error": 3
  },
  {
   "product": "C=C(O)OC(F)OCNC",
   "barrier": 338,
   "reaction_energy": -91,
   "error": 3
  }
 ]
}


{
 "reactant": "C[C@@H]1OCS[C@]1(C)Cl",
 "reactions_kj_mol": [
  {
   "product": "C=C1SCOC1C.Cl",
   "barrier": 172,
   "reaction_energy": 72,
   "error": 2,
   "type": "loss of hydrogen chloride"
  },
  {
   "product": "C[C@H]1SCO[C@@]1(C)Cl",
   "barrier": 236,
   "reaction_energy": -19,
   "error": 2
  },
  {
   "product": "C=CC(C)(Cl)SCO",
   "barrier": 300,
   "reaction_energy": 57,
   "error": 2
  },
  {
   "product": "C/C(Cl)=C(\\C)OCS",
   "barrier": 303,
   "reaction_energy": 75,
   "error": 9
  },
  {
   "product": "C[C@@H]1OCSC[C@@H]1Cl",
   "barrier": 415,
   "reaction_energy": 2,
   "error": 9
  }
 ]
}